Lowest calculated barriers found (gas phase, no zero-point energy; relative to the pair in contact; products in contact; closed-shell steps only; ±0.5 kcal/mol)

reaction, barrier, reaction energy (kcal/mol)
C=C=CCC=C.[Br-]>>C#C[CH2-].C=CCBr  67  60
C=C=CCC=C.[Br-]>>C=CBr.C=[C-]C=C  77  64
C=C=CC.[BH4-]>>B.[CH2-]/C=C/C  24  22
C=C=CC.[BH4-]>>B.[CH2-]/C=C\C  26  16
C=C=CC(C)C.[F-]>>[CH2-]/C(F)=C/C(C)C  11  1
C=C=CC(C)C.[F-]>>CC(C)/C=[C-]/CF  24  16
C=C=CC(C)C.[F-]>>C#CC.C=CC.[F-]  48  13
C=C=CC(C)C.[F-]>>C#C[CH2-].CC(C)F  81  23